[1,5] shift of a group: 10 computed examples (electronic energies, gas phase; closed-shell steps only; from a machine-learned potential)

(barrier, reaction energy; kJ/mol)
CSC1=C=C(C)C(C)=C1C | CSC1=C(C)C(C)=C=C1C | 269 ± 9 | 7 ± 9
C=C/C(=C/N=C/O)NN | C=CC(=N)/C=N\C(N)O | 217 ± 9 | -60 ± 3
CC#CC1=CC1OC | COC(C)=C=C1C=C1 | 291 ± 2 | 35 ± 1
C=N/C(C(=O)CC)=C(/C)SC | CC/N=C(/C(=O)CC)C(C)=S | 238 ± 3 | -31 ± 3
CS/C(CCl)=C(\C#CN)CCl | CC(N)=C=C(CCl)C(=S)CCl | 242 ± 3 | -46 ± 3
NC1=NCC2=COC2C(Cl)=N1 | C=N/C(N)=N\[C@@]1(Cl)C2=CO[C@@H]21 | 324 ± 3 | 305 ± 3
CC(=O)/N=C\CCN | C=C/N=C(/C)OCN | 222 ± 2 | 59 ± 2
NC1=C2CCC2=C=N1 | NC1=NC#CC12CC2 | 195 ± 9 | 55 ± 2
CC#CC=C1CC1 | C=C1C=C=C(C)C1 | 247 ± 2 | 55 ± 8
C=C1CC(=S)C/C1=C(\C)CC | C=C(C)C1=C(CC)CC(=S)C1 | 292 ± 3 | -12 ± 3